Calculated reactions (gas phase, no zero-point energy; relative to separate molecules; closed-shell steps only; machine-learned potential)

Reactant: C=C(CN)N(C)C(C)(C)C
Product: C/N=C(\C)CN.C=C(C)C
Barrier: 52.4 ± 0.8 kcal/mol

Reactant: C=C(CN)N(C)C(C)(C)C
Product: C=C([CH-]N)[NH+](C)C(C)(C)C
Barrier: 71.0 ± 0.7 kcal/mol

Reactant: CP(C)C(=N)CNO
Product: C=C(N)P(C)C.N=O
Barrier: 41.6 ± 0.6 kcal/mol

Reactant: CP(C)C(=N)CNO
Product: CP(C)C1(N)CN1O
Barrier: 51.5 ± 0.6 kcal/mol

Reactant: CP(C)C(=N)CNO
Product: CP(C)C(=N)C=N.O
Barrier: 57.3 ± 0.6 kcal/mol

Reactant: CN1CC2=C(C1)OO2.NBC/C=C/S
Product: CN1C[C@@H]2OO[C@]2([C@@H](C=S)CBN)C1
Barrier: 8.0 ± 1.0 kcal/mol

Reactant: FSSC#COC1=CC1
Product: C=C1C=C(SSF)[C]O1
Barrier: 31.5 ± 0.6 kcal/mol

Reactant: FSSC#COC1=CC1
Product: C#CCC(=C=O)SSF
Barrier: 33.2 ± 0.6 kcal/mol

Reactant: C=C(C)[C@@]12C[C@@H]1O2
Product: C=CC(=O)C(=C)C
Barrier: 20.7 ± 0.3 kcal/mol

Reactant: C=C(C)[C@@]12C[C@@H]1O2
Product: C=C(C)C(=C)C=O
Barrier: 21.2 ± 0.3 kcal/mol

Reactant: C/C=C(\Cl)C(C)C
Product: CC=C=C(C)C.Cl
Barrier: 66.1 ± 0.5 kcal/mol

Reactant: C#CC(=O)OCCC
Product: C#CC(=O)O.C=CC
Barrier: 53.2 ± 0.3 kcal/mol

Reactant: C#CC(=O)OCCC
Product: C=C=C=O.CCC=O
Barrier: 54.7 ± 0.3 kcal/mol

Reactant: C#CC(=O)OCCC
Product: CCCOC=C=C=O
Barrier: 67.6 ± 0.3 kcal/mol

Reactant: C#CC(=O)OCCC
Product: OC1=C=CCCCO1
Barrier: 99.4 ± 0.4 kcal/mol

Reactant: OCCC1(Cl)CN1
Product: Cl.OCCC1=NC1
Barrier: 36.7 ± 0.5 kcal/mol

Reactant: OCCC1(Cl)CN1
Product: C/N=C(\Cl)CCO
Barrier: 61.8 ± 0.5 kcal/mol

Reactant: OCCC1(Cl)CN1
Product: NC1(Cl)CCOC1
Barrier: 61.8 ± 0.5 kcal/mol

Reactant: OCCC1(Cl)CN1
Product: OCCC1=C[NH2+]1.[Cl-]
Barrier: 69.3 ± 0.5 kcal/mol